Computed reactions, easiest found (electronic energies, gas phase; reactants and products apart; closed-shell steps only; machine-learned potential)

Start: NC/C(=C\CBr)C(=S)S
  [NH3+]CC(/C=C/Br)=C(\[S-])S   reaction energy 14 ± 1 kcal/mol   barrier 34 ± 1 kcal/mol  ([1,5] hydrogen shift)
  NCC1(CCBr)SC1=S   reaction energy 1 ± 1 kcal/mol   barrier 46 ± 1 kcal/mol
  NC[C@@H]1C(=S)S[C@@H]1CBr   reaction energy -7 ± 1 kcal/mol   barrier 52 ± 2 kcal/mol

---

Start: C=CCPC=C.NCC(=O)CP
  C=CCPC(C)O/C(=C\P)CN   reaction energy -1 ± 1 kcal/mol   barrier 44 ± 1 kcal/mol  (addition)
  C=CPCC(C)PCC(=O)CN   reaction energy -26 ± 1 kcal/mol   barrier 48 ± 1 kcal/mol  (addition)

---

Start: CPCC(C)C(O)O
  CPCC(C)C=O.O   reaction energy 11 ± 1 kcal/mol   barrier 48 ± 1 kcal/mol  (loss of water)
  CPC/C(C)=C/O.O   reaction energy 18 ± 1 kcal/mol   barrier 73 ± 1 kcal/mol  (loss of water)
  CPOC(O)C(C)C   reaction energy -6 ± 1 kcal/mol   barrier 82 ± 1 kcal/mol
  CCCPC.O=CO   reaction energy 3 ± 1 kcal/mol   barrier 83 ± 1 kcal/mol  (loss of formic acid)

---

Start: C=C=CC1C=CCCS1
  C=C1[C@@H]2[C@@H]3SCC[C@H]1[C@@H]32   reaction energy 2 ± 1 kcal/mol   barrier 38 ± 1 kcal/mol
  C=C/C=C\C=C/CC=S   reaction energy 2 ± 1 kcal/mol   barrier 60 ± 2 kcal/mol
  C=C/C=C1/C=CCCS1   reaction energy -23 ± 1 kcal/mol   barrier 69 ± 1 kcal/mol  ([1,3] hydrogen shift)
  C#CC.C1=CCCSC=1   reaction energy 55 ± 1 kcal/mol   barrier 76 ± 1 kcal/mol
  C=C=CC(S)/C=C\C=C   reaction energy 18 ± 1 kcal/mol   barrier 78 ± 1 kcal/mol

---

Start: C#CC1C=C=CCC1
  C#C/C=C/C#C.C=C   reaction energy 15 ± 1 kcal/mol   barrier 43 ± 1 kcal/mol  (retro-[4+2] cycloaddition)
  C#C/C=C\CC=C=C   reaction energy -10 ± 1 kcal/mol   barrier 57 ± 1 kcal/mol

---

Start: C=C(O)C(C)=S.CNN(C)CN
  C=C(O)C(C)([S-])[NH2+]CN(C)NC   reaction energy 3 ± 1 kcal/mol   barrier 9 ± 1 kcal/mol  (addition)

---

Start: CC1(N)CC=NCS1
  C=CN=C.CC(N)=S   reaction energy 27 ± 1 kcal/mol   barrier 43 ± 1 kcal/mol  (retro-[4+2] cycloaddition)
  CC(=N)C/C=N\CS   reaction energy 17 ± 1 kcal/mol   barrier 48 ± 1 kcal/mol
  C[C@@]12C[C@@H](NCS1)N2   reaction energy 15 ± 1 kcal/mol   barrier 69 ± 1 kcal/mol
  C=C1CC=NCS1.N   reaction energy 19 ± 1 kcal/mol   barrier 81 ± 1 kcal/mol  (loss of ammonia)
  C.N=C1CC=NCS1   reaction energy 16 ± 1 kcal/mol   barrier 109 ± 1 kcal/mol  (loss of methane)

---

Start: CO[C@@](C)(C#N)[C@@H](N)CN
  COC(C)=C=N.N=CCN   reaction energy 50 ± 1 kcal/mol   barrier 60 ± 1 kcal/mol
  CO[C@@]1(C)C(=N)NC[C@@H]1N   reaction energy -7 ± 1 kcal/mol   barrier 68 ± 1 kcal/mol

---

Start: CC1(N)CN1S.O=C(Br)P1CN1
  Br.CC1(N)CN1SC(=O)P1CN1   reaction energy -7 ± 1 kcal/mol   barrier 13 ± 1 kcal/mol
  C[C@@]1(N)CN1S[C@](O)(Br)P1CN1   reaction energy -10 ± 1 kcal/mol   barrier 37 ± 1 kcal/mol  (addition)

---

Start: CCC(CN)/C(C)=C/C(C)C
  C=N.CCC/C(C)=C/C(C)C   reaction energy 22 ± 1 kcal/mol   barrier 104 ± 1 kcal/mol

---

Start: C=NO[SiH](C)C=C=CC
  C#N.CC=C=C[SiH](C)O   reaction energy -30 ± 1 kcal/mol   barrier 58 ± 1 kcal/mol  (loss of hydrogen cyanide)
  CC=C=C[Si]1(C)ON1C   reaction energy 5 ± 1 kcal/mol   barrier 58 ± 1 kcal/mol
  C=N[Si](C)(O)C=C=CC   reaction energy -57 ± 1 kcal/mol   barrier 64 ± 2 kcal/mol
  C=N[SiH](C=C=CC)OC   reaction energy -30 ± 1 kcal/mol   barrier 68 ± 2 kcal/mol
  C=N[SiH](C)OC=C=CC   reaction energy -32 ± 1 kcal/mol   barrier 73 ± 2 kcal/mol
  C#CC=C.C=NO[SiH2]C   reaction energy 38 ± 1 kcal/mol   barrier 81 ± 1 kcal/mol
  CC=C=C[SiH](C)OC=N   reaction energy -41 ± 1 kcal/mol   barrier 86 ± 1 kcal/mol

---

Start: C=C/C(=C(/C)Br)C(C)C#N
  C[C@@H](C#N)C1=CC[C@@]1(C)Br   reaction energy 2 ± 1 kcal/mol   barrier 48 ± 1 kcal/mol  (ring closure (ring of 4))
  CC=C=NCC=C=C(C)Br   reaction energy 44 ± 1 kcal/mol   barrier 65 ± 1 kcal/mol  ([3,3] sigmatropic shift)